Calculated relative energies of isomers, kJ/mol (electronic energies, gas phase; best shapes found; from a machine-learned potential, ±3 kJ/mol)

| isomer | energy |
|---|---|
| CN(CCF)[N+](=O)[O-] | 0 |
| C/N=[N+](\[O-])OCCF | 57 |
| CO/[N+]([O-])=N/CCF | 58 |

| isomer | energy |
|---|---|
| CCCC1CCOC=N1 | 0 |
| C[C@H]1C[C@@H]2CCO[C@H]1N2 | 6 |
| CC(C)C1N=CCCO1 | 20 |
| C=C[C@H]1C[C@H](C)[C@@H](O)N1 | 28 |
| CC1=CNC(CCO)C1 | 31 |
| C[C@@H]1[CH-][NH2+][C@@H](CC=O)C1 | 257 |
| C[C@H]1[CH-][C@@H]2CCO[C@H]1[NH2+]2 | 293 |